Isomers, calculated energies in kcal/mol (gas phase, no zero-point energy; best shapes found)

isomer,energy
C=CC(C)=[OH+],0.0
C=C(O)[CH+]C,22.4 ± 0.3
C=CC(=C)[OH2+],32.7 ± 0.2
C=CC1C[OH+]1,36.0 ± 0.2

isomer,energy
CC(=O)O[C@@H]1C[C@H]2CCCON1O2,0.0
CC(=O)OC(CC1CCC1)ON=O,4.3 ± 0.9
CC(=O)OC(CC1CCC1)[N+](=O)[O-],5.2 ± 0.9
CC(=O)O/C(CC1CCC1)=[N+](\[O-])O,22.2 ± 0.9

isomer,energy
[OH+]=CCc1ccccc1,0.0
O=CC[C+]1C=CCC=C1,12.6 ± 0.4
O/C=C\C1C=C[CH+]C=C1,21.7 ± 0.4
C=C1C=CC(C=[OH+])C=C1,29.2 ± 0.5

isomer,energy
CCCN=C=C(C)SC,0.0
CCC1N/C1=C(/C)SC,11.1 ± 0.6
CC/C=[NH+]/[C-]=C(\C)SC,38.8 ± 0.6

isomer,energy
CC(=[OH+])C(F)(F)F,0.0
FC(F)(F)C1C[OH+]1,24.7 ± 0.5
CC(O)(F)[C+](F)F,30.7 ± 0.5

isomer,energy
C=C/C=C(/C)CC/C=N/C,0.0
C#C[C@@]1(C)[C@@H](C)CCN1C,8.3 ± 0.7
C=C=CC1(C)CCCN1C,9.1 ± 0.7

isomer,energy
COCC(=S)Cl,0.0
CO[C@@H]1S[C@@H]1Cl,1.9 ± 0.4
CO/C=C(/S)Cl,2.3 ± 0.4

isomer,energy
CC(N)=C=C(N)C=N,0.0
CC(N)(N)C#CC=N,10.1 ± 0.6
NC=C=C1CC1(N)N,31.0 ± 0.6
CC(N)([NH3+])C#C[C-]=N,67.4 ± 0.6

isomer,energy
C=C/C(=C/N)CP,0.0
C/C=C(\C=N)CP,0.4 ± 0.5
N=CC/C=C/CP,5.0 ± 0.5
N[C@@H]1CC[C@@]12CP2,8.0 ± 0.5
NC1CC=C1CP,13.6 ± 0.5
PC[C@@]12CC[C@@H]1N2,23.4 ± 0.5

isomer,energy
CO/C(F)=C/C[SiH2]O,0.0
C=CC(F)(OC)[SiH2]O,6.1 ± 0.6
COC(F)(C=O)[SiH2]C,29.4 ± 0.6
CO[C@@]1(F)[SiH2]C[C@H]1O,36.7 ± 0.6